Computed reactions and their energies (gas phase, no zero-point energy; reactants and products apart; closed-shell steps only; ±0.7 kcal/mol)

reactant: CO[P:1](O)[CH2:2]S.ONO[OH:3]
product: CO[P:1](O)[O:3]ONO.S[CH3:2]
bonds: broken P1–C2, O3–H4; formed P1–O3, C2–H4
reaction energy: -13.2 kcal/mol